Lowest calculated barriers found (electronic energies, gas phase; reactants and products apart; closed-shell steps only)

# S=CC(Cl)(Cl)C1=NOC1
1. C=C(N=O)C(Cl)(Cl)C=S; ΔE 0.12 ± 0.03 eV, barrier 1.62 ± 0.03 eV
2. ClC1(Cl)CSN2OC=C21; ΔE 0.39 ± 0.03 eV, barrier 2.79 ± 0.03 eV

---

# CC(=N)SC(O)(CN)CCl
1. CC(N)=S.NCC(=O)CCl; ΔE 0.27 ± 0.03 eV, barrier 1.54 ± 0.03 eV
2. CC(=N)S.NCC(=O)CCl; ΔE 0.70 ± 0.03 eV, barrier 2.21 ± 0.03 eV
3. C=N.CC(=N)SC(O)CCl; ΔE 1.03 ± 0.03 eV, barrier 4.77 ± 0.03 eV

---

# BC#C
1. B1C=C1; ΔE -0.40 ± 0.01 eV, barrier 3.22 ± 0.09 eV

---

# C/C=C/P(C)C.COC1=C(Cl)C1
1. CO[C@]1([C@@H](C)CP(C)C)C=C1Cl; ΔE -1.26 ± 0.04 eV, barrier 1.17 ± 0.04 eV
2. C=C[C@H](P(C)C)[C@]1(Cl)C[C@H]1OC; ΔE -1.98 ± 0.04 eV, barrier 1.26 ± 0.04 eV

---

# CCC(C)(O)/C=C/O
1. CCC(C)(O)CC=O; ΔE -0.43 ± 0.01 eV, barrier 2.73 ± 0.01 eV
2. C=C(/C=C/O)CC.O; ΔE 0.50 ± 0.01 eV, barrier 3.03 ± 0.01 eV
3. C/C=C(C)/C=C/O.O; ΔE 0.44 ± 0.01 eV, barrier 3.09 ± 0.01 eV
4. CCC(C)=C=CO.O; ΔE 1.15 ± 0.01 eV, barrier 3.21 ± 0.01 eV
5. C=CO.CCC(C)=O; ΔE 0.42 ± 0.01 eV, barrier 3.32 ± 0.02 eV
6. CC[C@]1(C)O[C@@H]1CO; ΔE 0.52 ± 0.01 eV, barrier 3.48 ± 0.01 eV
7. CC.CC(=O)/C=C/O; ΔE 0.24 ± 0.01 eV, barrier 3.63 ± 0.01 eV
8. C.CCC(=O)/C=C/O; ΔE 0.14 ± 0.01 eV, barrier 3.80 ± 0.02 eV

---

# C=CC/C=C\c1cccc(C(F)F)c1
1. FC(F)C1=CC=CC2=C[C@H]3C[C@H]3C[C@@H]21; ΔE 0.48 ± 0.04 eV, barrier 1.84 ± 0.04 eV